Calculated relative energies of isomers, kcal/mol (gas phase, electronic energies; best shapes found; machine-learned potential, ±0.6 kcal/mol)

isomer,energy
C=NC/C=N\C(=O)NC,0.0
CN1CC=NC(=O)N1C,13.8
C=NC(=O)/N=C\CNC,13.9
C=NC/C=N\C(O)=N\C,19.8
CN1C=CN=C(O)N1C,20.2